Lowest calculated barriers found (gas phase, electronic energies; products apart, ions in contact; closed-shell steps only)

Reactions of CC(C)(C)[SH+]Cc1ccccc1
  C.CC(C)=[S+]Cc1ccccc1   barrier 246 ± 4 kJ/mol, reaction energy 45 ± 4 kJ/mol

* * *

Reactions of CC[C@H](C)[C@H]1NCC1=N
  C=N.CCC(C)C=C=N   barrier 287 ± 9 kJ/mol, reaction energy 95 ± 3 kJ/mol
  CCC(C)CC(=N)C=N   barrier 300 ± 3 kJ/mol, reaction energy -63 ± 3 kJ/mol
  CCC(C)CNCC#N   barrier 358 ± 3 kJ/mol, reaction energy -77 ± 3 kJ/mol
  CC[C@H](C)[C@H]1NC=C1N   barrier 361 ± 3 kJ/mol, reaction energy 31 ± 3 kJ/mol

* * *

Reactions of N#C[C@](N)(S)C[C@@H]1CO1
  N#C[C@]([NH3+])([S-])C[C@@H]1CO1   barrier 145 ± 3 kJ/mol, reaction energy 67 ± 3 kJ/mol

* * *

Reactions of C=C(C#CCCC)C=O
  CCC=C=C=C(C)C=O   barrier 298 ± 2 kJ/mol, reaction energy 32 ± 2 kJ/mol
  CCCC1=C=C(C=O)C1   barrier 353 ± 8 kJ/mol, reaction energy 271 ± 9 kJ/mol

* * *

Reactions of CN(C)C(N)(C#N)CS
  CNC.N#CC(=N)CS   barrier 213 ± 3 kJ/mol, reaction energy 73 ± 3 kJ/mol
  CN(C)C([NH3+])(C#N)[CH-]S   barrier 288 ± 3 kJ/mol, reaction energy 272 ± 3 kJ/mol
  C=NC.N=C=C(N)CS   barrier 293 ± 3 kJ/mol, reaction energy 175 ± 3 kJ/mol
  C=C(N)N(C)C.N#CS   barrier 343 ± 9 kJ/mol, reaction energy 76 ± 3 kJ/mol
  C=S.CN(C)C(N)C#N   barrier 384 ± 3 kJ/mol, reaction energy 110 ± 3 kJ/mol

* * *

Reactions of NS[C@H]1O[C@@H]2C[C@H]1CO2
  N[C@H]1SO[C@@H]2C[C@H]1CO2   barrier 272 ± 3 kJ/mol, reaction energy -16 ± 3 kJ/mol
  NS[C@H]1OC=C[C@H]1CO   barrier 305 ± 3 kJ/mol, reaction energy 32 ± 3 kJ/mol

* * *

Reactions of C=C1ON[SiH2]C/C1=C/OC
  CCC1=C(C=O)C[SiH2]NO1   barrier 227 ± 3 kJ/mol, reaction energy -101 ± 3 kJ/mol

* * *

Reactions of C/C=N/[C@H](C)[C@@H](C)O
  C[C@H]1N[C@@H](C)O[C@@H]1C   barrier 215 ± 2 kJ/mol, reaction energy -28 ± 2 kJ/mol
  C/C=N/CC.CC=O   barrier 221 ± 2 kJ/mol, reaction energy 74 ± 2 kJ/mol
  C/C=N/CC.C=CO   barrier 256 ± 2 kJ/mol, reaction energy 113 ± 2 kJ/mol
  C=CC(C)/N=C/C.O   barrier 298 ± 2 kJ/mol, reaction energy 74 ± 2 kJ/mol
  C/C=N/C(C)=C/C.O   barrier 317 ± 2 kJ/mol, reaction energy 55 ± 2 kJ/mol
  C.C/C=N/C(C)C=O   barrier 385 ± 2 kJ/mol, reaction energy 61 ± 2 kJ/mol

* * *

Reactions of CCC1=C2CCN2C1
  C=C(CC)C1=NCC1   barrier 71 ± 2 kJ/mol, reaction energy -175 ± 2 kJ/mol
  C=C=C(CC)CN=C   barrier 170 ± 9 kJ/mol, reaction energy -103 ± 2 kJ/mol
  C=NCCC#CCC   barrier 231 ± 2 kJ/mol, reaction energy -109 ± 2 kJ/mol

* * *

Reactions of N#CC(N)Cc1cccs1
  C=C1SC=CC1N=C=CN   barrier 263 ± 3 kJ/mol, reaction energy 227 ± 3 kJ/mol
  N#C[C@]1(N)C[C@@]12CC=CS2   barrier 313 ± 9 kJ/mol, reaction energy 113 ± 3 kJ/mol
  N#C[C@H]1C[C@@]2(C=CCS2)N1   barrier 348 ± 3 kJ/mol, reaction energy 110 ± 3 kJ/mol
  N#C[C@H]1C[C@]2(C=CCS2)N1   barrier 357 ± 3 kJ/mol, reaction energy 112 ± 3 kJ/mol
  N#CC(N)/C=C1/C=CCS1   barrier 408 ± 3 kJ/mol, reaction energy 70 ± 3 kJ/mol

* * *

Reactions of C=CPC(C)(C)C(Cl)NC
  C=CPC(C)(C)/C=[NH+]/C.[Cl-]   barrier 67 ± 3 kJ/mol, reaction energy 21 ± 3 kJ/mol
  C=C(C)C(Cl)NC.CC=P   barrier 218 ± 3 kJ/mol, reaction energy 101 ± 3 kJ/mol
  C/C=P/C(C)(C)C(Cl)NC   barrier 248 ± 3 kJ/mol, reaction energy -6 ± 3 kJ/mol
  C/[NH+]=C/Cl.C=C[P-]C(C)C   barrier 376 ± 3 kJ/mol, reaction energy 268 ± 9 kJ/mol

* * *

Reactions of CN(N)O
  CN=N.O   barrier 158 ± 1 kJ/mol, reaction energy -76 ± 1 kJ/mol
  C=NN.O   barrier 188 ± 1 kJ/mol, reaction energy -85 ± 1 kJ/mol
  CN=O.N   barrier 191 ± 1 kJ/mol, reaction energy 16 ± 1 kJ/mol